Loss of methane, calculated barrier (gas phase, no zero-point energy; closed-shell steps only)

(barrier; kJ/mol)
- CC[C@]1(C)COC[C@@]1(C)N → C.CCC1(C)COCC1=N: 360 ± 9
- CC(F)(F)C1(C)C=CNO1 → C.CC(F)(F)c1ccno1: 301 ± 3
- CCC1=C(C)CC=C1O → C.C=C1CC=C(O)C1=C: 341 ± 9
- CC(O)(O)C(F)=C1CC1 → C.O=C(O)C(F)=C1CC1: 344 ± 3
- C[Si](C)(C)O/C=C/C1CCC1 → C.C=[Si](C)O/C=C/C1CCC1: 393 ± 3
- CC(C)(O)OCC=N → C.CC(=O)OCC=N: 341 ± 3